Isomers by computed energy, kJ/mol (gas phase, electronic energies; best shapes found; machine-learned potential)

N#COC(=O)S  0
N#CSOC=O  34 ± 2
N#COC1OS1  188 ± 2

CC(=N)NC1=CCNC1  0
C=C(N)NC1C=NCC1  14 ± 3
C=C(N)/N=C1/CCNC1  29 ± 3
C=C(N)NC1=CCNC1  44 ± 3
C=C(N)NC12CCN1C2  154 ± 3
C=C([NH3+])[N-]C1=CCNC1  201 ± 3
C=C([NH-])[NH2+]C1=CCNC1  232 ± 3

OC/C(O)=N\C=N/OS  0
C=NC(O)(CO)SN=O  26 ± 9
O=N/C=N\C(O)(S)CO  49 ± 9

O=CC1=NNCC1  0
O=CC1CCN=N1  34 ± 2
O/C=C1\CCN=N1  46 ± 2
[O-]/C=C1\CCN=[NH+]1  77 ± 2
C/C=C(/C=O)N=N  92 ± 2
C=CC(C=O)N=N  127 ± 2
O=CC1=CC[NH2+][N-]1  176 ± 2
[O-]/C=C1\CC=[NH+]N1  236 ± 9

C1=NNCC1  0
[CH-]1CCN=[NH+]1  103 ± 1
[C-]#[N+]NCC  120 ± 1
C=C[N-][NH+]=C  155 ± 2
[C]1CCNN1  157 ± 1
C1=C[N-][NH2+]C1  162 ± 2

C=C1OC(N)CC1(C)C  0
CC(=O)C(C)(C)CC=N  6 ± 3
CC(=O)C(C)(C)/C=C/N  13 ± 3

C=C1C(C)=CC[SiH]1C  0
CC1=C(C)[SiH](C)C=C1  7 ± 2
CC1=CC[Si](C)=C1C  95 ± 2
C=C/C(C)=C1/C[SiH]1C  164 ± 2
CC1=C2C[C@@H]1C[Si@H]2C  268 ± 3

CC1(C)CC[C@@H](O)[C@]1(C)Cl  0
CC1(C)CCOCC1(C)Cl  20 ± 3
C[C@@H]1OC[C@](C)(Cl)C1(C)C  24 ± 3
C=CC(C)(C)C(C)(Cl)CO  80 ± 3

CC(C)[C@@]1(C)C[C@H](N)C(=O)S1  0
CC(C)C(C)(/C=C/N)SC=O  106 ± 3
C/C(=C/C(N)OC=S)C(C)C  131 ± 3

FC1CCCNC1  0
C[C@@H]1CNC[C@@H]1F  20 ± 2
C=NCC(F)CC  66 ± 2
C=NC(CC)CF  74 ± 2